Isomers by computed energy, kcal/mol (gas phase, electronic energies; best shapes found; machine-learned potential, ±0.6 kcal/mol)

| isomer | energy |
|---|---|
| Cc1ccnc([SiH3])n1 | 0.0 |
| C=C1C=CN=C([SiH3])N1 | 16.8 |
| CC1=[N+]=CN([SiH2-])C=C1 | 21.2 |
| CC1=NC2[SiH2]N2C=C1 | 30.6 |
| CC1=CC=NC(=[SiH2])N1 | 35.7 |
| CC1C=CN2[SiH2]C2=N1 | 35.9 |

| isomer | energy |
|---|---|
| C#Cc1nccc(CCO)n1 | 0.0 |
| C#CC1=NCC2OCCC2=N1 | 23.7 |
| OCCC1=NC2=C=CC1C=N2 | 73.8 |